Isomers by computed energy, kcal/mol (gas phase, electronic energies; best shapes found; machine-learned potential)

isomer,energy
O=C=C1OSC(=O)S1,0.0
O=C1SOC([O-])=C=[S+]1,25.5 ± 0.6
O=C=[S+]OC([O-])=C=S,40.2 ± 2.1

---

isomer,energy
CCC1CN=CCN1,0.0
C=NCC/N=C/CC,14.7 ± 0.6
CC[C@@H]1CN[C@H]2CN12,16.4 ± 0.6
CC/C=N/C/C=N\C,16.5 ± 0.6
C=NCC(CC)N=C,17.2 ± 0.6
C=NCCN/C=C/C,18.0 ± 0.6
CCC1C=N[CH-]C[NH2+]1,54.8 ± 0.6